[2+2] cycloaddition, calculated (electronic energies, gas phase; relative to separate molecules; closed-shell steps only; from a machine-learned potential, ±0.6 kcal/mol)

(reaction energy; kcal/mol)
- C=P.O=C(Cl)CBr → ClC1(CBr)CPO1: -24.2
- C=P.CC(=O)Cl → CC1(Cl)CPO1: -21.1
- C=CC=C.C=CCCC(=O)Cl → C=C[C@@H]1C[C@H](CCC(=O)Cl)C1: -19.5
- C=P.O=C(Cl)CF → FCC1(Cl)CPO1: -24.9
- C=CC(P)OC.CC1C2=C1N2N → CO[C@H](P)[C@H]1C[C@]23[C@H](C)[C@@]12N3N: -80.4
- BO.O=C(Cl)CBr → ClC1(CBr)O[BH2-][OH+]1: 11.7
- C#CC(=O)CN.C=C=C=O → C=C1C=C(C(=O)CN)C1=O: -58.7
- C=P.COCC(=O)Cl → COCC1(Cl)CPO1: -22.7
- C=CC=C.O=C(Cl)CCO → C=C[C@H]1C[C@](Cl)(CCO)O1: 1.3
- C#N.C=CCC(=O)Cl → O=C(Cl)CC1CC=N1: -2.1
- BO.CCCC(=O)Cl → CCCC1(Cl)O[BH2-][OH+]1: 11.8
- C=P.CC(=O)Cl → CC1(Cl)OCP1: -1.1